Lowest calculated barriers found (gas phase, no zero-point energy; reactants and products apart)

Start: CCC(C)CC/C(Br)=N\C=O

| product | barrier (kJ/mol) | reaction energy (kJ/mol) |
|---|---|---|
| CCC(C)C/C=C(Br)\N=C/O | 139 ± 3 | +23 ± 3 |

Start: N[N+]1=C=C([O-])C1.O=C(O)C#CF

| product | barrier (kJ/mol) | reaction energy (kJ/mol) |
|---|---|---|
| N[N+]1=C(C(F)=C=C([O-])O)C(=O)C1 | -24 ± 4 | -198 ± 4 |
| N[N+]1=C=C(C(=O)O)C(F)=C([O-])C1 | 162 ± 10 | -349 ± 4 |

Start: C=C(OCF)C(CC)CS

| product | barrier (kJ/mol) | reaction energy (kJ/mol) |
|---|---|---|
| C=S.CC/C=C(/C)OCF | 164 ± 3 | +129 ± 3 |
| CC[C@H]1CS[C@@]1(C)OCF | 188 ± 3 | -13 ± 3 |
| C/C(=C/CS)OCF.C=C | 260 ± 3 | +124 ± 3 |
| C=C(CC)C(=C)OCF.S | 318 ± 3 | +80 ± 3 |

Start: BC(=N)C(O)(O)/C=C/C

| product | barrier (kJ/mol) | reaction energy (kJ/mol) |
|---|---|---|
| [BH3-][N+]#CC(O)(O)/C=C/C | 152 ± 3 | +2 ± 3 |